Calculated barriers for different R in [R]C=C with silane (addition) (gas phase, electronic energies; relative to separate molecules; closed-shell steps only; lowest routes found; ±0.5 kcal/mol)

R = carboxymethyl: C=CCC(=O)O.[SiH4] → CC([SiH3])CC(=O)O

barrier, reaction energy (kcal/mol)
R = chloromethyl, 52, -31
R = carboxymethyl, 53, -31
R = allyl, 54, -30
R = methylthio, 54, -28
R = tert-butyl, 54, -27
R = isopropyl, 55, -28
R = propynyl, 57, -29